Computed barriers and reaction energies (electronic energies, gas phase; products apart; from a machine-learned potential, ±3 kJ/mol)

reactant: CCS[C:1]#C[O:2][CH2:3]C=[NH:4]
product: CCS[C:1](=C=[O:2])[NH:4]C=[CH2:3]
bonds: broken O2–C3; formed C1–N4
barrier: 92 kJ/mol
reaction energy: -137 kJ/mol

reactant: N=CCO[C:4]#C[S:3][CH2:2][CH3:1]
product: N=CCO[CH:4]=C=[S:3].[CH2:1]=[CH2:2]
bonds: broken C1–H5, C2–S3; formed C4–H5
barrier: 179 kJ/mol
reaction energy: 51 kJ/mol

reactant: CCSC#CO[CH2:1]C=[NH:2]
product: CCSC#CO/[CH:1]=C/[NH2:2]
bonds: broken C1–H3; formed N2–H3
barrier: 279 kJ/mol
reaction energy: 9 kJ/mol